Easiest computed reactions found for NCS, by partner (gas phase, electronic energies; relative to separate molecules; products apart, ions in contact; closed-shell steps only; from a machine-learned potential, ±0.5 kcal/mol)

| partner | products | barrier (kcal/mol) | reaction energy (kcal/mol) |
|---|---|---|---|
| trimethylamine | CNC.CNCS | 91.1 | 2.7 |
| hydrogen bromide | [Br-].[NH3+]CS | 22.4 | -11.1 |
| methyl vinyl ether | COC(C)SCN | 39.7 | -22.2 |
| 1,3-butadiene | C/C=C\CNCS | 36.6 | -15.6 |